Calculated barriers (gas phase, electronic energies; relative to separate molecules; from a machine-learned potential)

# O=C=C/C=C\S

| product | barrier (kcal/mol) | kind |
|---|---|---|
| O=C/C=C\C=S | 24.6 ± 0.4 | [1,5] hydrogen shift |

* * *

# NC(N)(N)CO

| product | barrier (kcal/mol) | kind |
|---|---|---|
| N.N=C(N)CO | 51.0 ± 0.4 | loss of ammonia |
| CO.N=C(N)N | 75.5 ± 0.4 | loss of methanol |
| N.NC(N)=CO | 76.4 ± 0.4 | loss of ammonia |
| NC(N)(N)C=O.[H][H] | 91.1 ± 0.4 | loss of hydrogen |

* * *

# C[C@H]1C[C@@]1(Cl)[C@@H](O)F

| product | barrier (kcal/mol) | kind |
|---|---|---|
| C[C@H]1C[C@@]1(Cl)C=O.F | 43.7 ± 0.6 | loss of hydrogen fluoride |
| CC/C=C(/Cl)C(O)F | 70.9 ± 0.6 |  |

* * *

# S=C1C=C(CCl)S1

| product | barrier (kcal/mol) | kind |
|---|---|---|
| S=C=CC(=S)CCl | 9.7 ± 0.6 | ring opening |
| C=C1SC(=S)C1Cl | 54.2 ± 2.1 | [1,3] shift of a group |
| C=C1C=C(SCl)S1 | 66.4 ± 0.5 | [1,5] shift of a group |

* * *

# CC1=NNCC1.O/C=C\CS

| product | barrier (kcal/mol) | kind |
|---|---|---|
| C[C@]1([C@@H](C=O)CS)CCNN1 | 25.3 ± 0.8 | addition |

* * *

# O=C=C/C=C/S

| product | barrier (kcal/mol) | kind |
|---|---|---|
| O=C1C=CC1S | 27.7 ± 0.4 | ring closure (ring of 4) |
| O=C=CCC=S | 58.7 ± 0.4 | [1,3] hydrogen shift |
| O=C/C=C\C=S | 62.1 ± 0.5 | [1,5] hydrogen shift |
| C#CO.C#CS | 91.5 ± 0.5 |  |